Calculated reactions, lowest barriers found (gas phase, electronic energies; reactants and products apart; machine-learned potential, ±0.5 kcal/mol)

{"reactant": "N.O=[N+]([O-])/C=C/F", "reactions_kcal_mol": [{"product": "N.[O-][N+](O)=C=CF", "barrier": 41.2, "reaction_energy": 38.4, "type": "hydrogen shift, carried by another molecule"}, {"product": "N/C=C/F.O=NO", "barrier": 50.7, "reaction_energy": -1.6}, {"product": "O=N/C=C/F.[NH3+][O-]", "barrier": 78.5, "reaction_energy": 54.2, "type": "substitution at oxygen"}]}